Isomers, calculated energies in kcal/mol (electronic energies, gas phase; best shapes found; ±0.7 kcal/mol)

CCCC(O)(/C=N/C)OC < CCCC(C=O)(NC)OC < CCC[C@@]1(OC)[C@@H](O)N1C
0.0, 5.4, 21.5

---

C[C@@H]1C(C)(C)NS[C@@]1(C)N < C[C@@H]1[C@@H](C)CN[C@]1(C)SN < C=C(C)[C@@H](C)[C@](C)(N)SN < C[C@@H]1C(C)(C)N[C@]1(C)SN
0.0, 1.6, 13.2, 15.9

---

CCB1CCN=NC1=C=O < CCB1CC=NN=C1C=O < CCB1CN=NC(=C=O)C1 < [O+]#CC1=NNCC[B-]12CC2 < CC[BH-]1CC=NN=C1C#[O+]
0.0, 6.3, 15.4, 28.6, 34.6

---

O=C1CCc2ccc(C(F)(F)F)cc21 < O=C=CCc1ccc(C(F)(F)F)cc1 < O=C=C/C=C1\C=CC(C(F)(F)F)=CC1
0.0, 27.0, 52.5

---

OC1=CCNCC1=S < O=C1CCNCC1=S < O=C1CCN2CC12S < C=CNCC(=S)C=O < C=NCC(=S)C(=C)O < [O-]C1=C(S)C[NH+]=CC1 < OC12CCN1CC2=S < [O-]C1=CC[NH2+]CC1=S
0.0, 4.0, 13.4, 19.5, 20.7, 33.9, 38.0, 44.1

---

C=CCC(=O)C(=O)c1cccs1 < C=C/C=C(/O)C(=O)c1cccs1 < O=C(c1cccs1)C1C=CCO1
0.0, 2.6, 3.0